[R]C=CC=O with hydrogen chloride (addition): calculated barriers against R (gas phase, no zero-point energy; relative to separate molecules; lowest routes found; from a machine-learned potential, ±0.6 kcal/mol)

R = 2-hydroxyethyl: Cl.O=C/C=C/CCO → O=CCC(Cl)CCO

| R | barrier relative to R = H (kcal/mol) | reaction energy (kcal/mol) |
|---|---|---|
| chloromethyl | -3 | -17 |
| allyl | -3 | -15 |
| 2-hydroxyethyl | -3 | -15 |
| H | 0 | -16 |
| trimethylsilyl | -6 | -15 |
| cyclopropyl | -9 | -14 |
| propargyl | -2 | -17 |
| trifluoromethoxy | -4 | -14 |
| methoxycarbonyl | 3 | -14 |
| oxiranyl | -2 | -14 |
| dimethylamino | -35 | -10 |
| methylsulfinyl | -2 | -15 |
(R = H: 44 kcal/mol)